Computed reactions and their energies (gas phase, electronic energies; products apart; ±0.02 eV)

Reactant: C/N=C(/N)C(=O)OC
Product: CNC(=N)C(=O)OC
Reaction energy: -0.26 eV

Reactant: C/N=C(/N)C(=O)OC
Product: C=N/C(N)=C(\O)OC
Reaction energy: 1.13 eV

Reactant: C/N=C(/N)C(=O)OC
Product: C/N=C1/NC1(O)OC
Reaction energy: 2.23 eV

Reactant: C/N=C(/N)C(=O)OC
Product: COC1(O)C(=N)N1C
Reaction energy: 2.13 eV

Reactant: C/N=C(/N)C(=O)OC
Product: C=NC(=N)C(O)OC
Reaction energy: 1.17 eV

Reactant: C/N=C(/N)C(=O)OC
Product: CNC1(N)COC1=O
Reaction energy: 0.41 eV

Reactant: C/N=C(/N)C(=O)OC
Product: C=O.CNC(N)=C=O
Reaction energy: 2.43 eV

Reactant: C/N=C(/N)C(=O)OC
Product: C/N=C(/N)[C]O.C=O
Reaction energy: 3.86 eV

Reactant: CC(C)(C)CC=[N+]=[N-]
Product: C=CC(C)(C)C.N#N
Reaction energy: -2.00 eV

Reactant: CC(C)(C)CC=[N+]=[N-]
Product: CC(C)(C)/C=C/N=N
Reaction energy: 0.13 eV

Reactant: CC(C)(C)CC=[N+]=[N-]
Product: CC1(C)CC=NNC1
Reaction energy: -0.68 eV

Reactant: CC(C)(C)CC=[N+]=[N-]
Product: CC(C)(C)/C=C\N=N
Reaction energy: 0.29 eV